Easiest reactions found, calculated (gas phase, no zero-point energy; products apart; ±0.6 kcal/mol)

COC/C(CS)=C(\C)S

| product | reaction energy (kcal/mol) | barrier (kcal/mol) | kind |
|---|---|---|---|
| C=C(COC)C(C)=S.S | 15 | 34 | loss of hydrogen sulfide |
| C=C(CS)C(C)S.C=O | 12 | 52 | loss of formaldehyde |
| COC[C@]1([C@H](C)S)CS1 | -2 | 58 |  |
| C=C(CS)C(C)=S.CO | 11 | 61 | loss of methanol |
| C=C(S)C(=C)CS.CO | 17 | 63 | loss of methanol |
| C=C(S)C(=C)COC.S | 22 | 64 | loss of hydrogen sulfide |